Loss of carbon monoxide: 12 computed examples (gas phase, no zero-point energy; closed-shell steps only)

barrier in kcal/mol
COCCC(C=O)C=O → COCC/C=C/O.[C-]#[O+]: 43.6 ± 0.4
CC(C=O)[N+](=O)[O-] → C/C=[N+](/[O-])O.[C-]#[O+]: 45.1 ± 0.6
CCC(C#N)C=O → CCC=C=N.[C-]#[O+]: 54.6 ± 0.5
CC(C=O)C1CC1 → C/C=C\CC.[C-]#[O+]: 67.6 ± 0.3
COC(=O)CC(C=O)C=O → COC(=O)CCC=O.[C-]#[O+]: 71.5 ± 0.4
COC(=O)C(C=O)CC(F)(F)F → COC(=O)CCC(F)(F)F.[C-]#[O+]: 73.7 ± 0.8
O=CC(CC(F)(F)F)c1ccc(C(F)(F)F)cc1 → FC(F)(F)CCc1ccc(C(F)(F)F)cc1.[C-]#[O+]: 78.0 ± 1.3
O=CC(CC(F)F)C(F)(F)F → FC(F)CCC(F)(F)F.[C-]#[O+]: 79.6 ± 0.8
O=CC(CCl)C1CC1 → ClCCC1CC1.[C-]#[O+]: 83.6 ± 0.6
CCC(C=O)C(C)C → CCCC(C)C.[C-]#[O+]: 83.8 ± 0.3
C=CCCC(C=O)C(C)C → C=CCCCC(C)C.[C-]#[O+]: 84.9 ± 0.4
CC(C)C(C)C=O → CCC(C)C.[C-]#[O+]: 86.5 ± 0.3